Calculated reaction path (gas phase, no zero-point energy; from a machine-learned potential, ±3 kJ/mol)

C=C1SN=C=C1CC → CC/C(C#N)=C1\CS1 ([1,5] shift of a group)

15
reactant, positions in Å
C 0.51 0.74 -1.93
C 0.63 -0.41 -1.17
S 1.02 -1.97 -1.85
N 0.98 -2.78 -0.36
C 0.70 -1.90 0.53
C 0.49 -0.55 0.23
C 0.11 0.54 1.18
C -1.41 0.70 1.29
H 0.64 0.73 -3.00
H 0.27 1.68 -1.46
H 0.55 1.48 0.85
H 0.53 0.31 2.16
H -1.66 1.49 1.99
H -1.85 0.94 0.33
H -1.86 -0.23 1.65

15
transition state, 27 kJ/mol above the reactant
C 0.51 0.76 -1.91
C 0.64 -0.42 -1.20
S 1.04 -1.93 -1.99
N 0.96 -2.89 -0.14
C 0.69 -1.90 0.51
C 0.49 -0.54 0.20
C 0.11 0.54 1.15
C -1.41 0.69 1.28
H 0.65 0.80 -2.98
H 0.25 1.67 -1.39
H 0.55 1.48 0.82
H 0.54 0.32 2.12
H -1.65 1.49 1.99
H -1.86 0.94 0.32
H -1.86 -0.23 1.64

15
product, -196 kJ/mol relative to the reactant
C 0.52 0.62 -2.35
C 0.47 -0.37 -1.29
S 0.65 -1.17 -2.80
N 0.40 -2.95 1.01
C 0.39 -1.89 0.55
C 0.37 -0.55 0.03
C 0.20 0.58 1.00
C -1.17 0.55 1.68
H 1.42 1.19 -2.49
H -0.41 1.10 -2.65
H 0.33 1.52 0.45
H 0.99 0.53 1.75
H -1.26 1.38 2.39
H -1.96 0.64 0.95
H -1.30 -0.38 2.23

Changing bonds at start, saddle and product (Å; atoms numbered as listed): S3–N4 1.69, 2.09, 4.21; C1–S3 2.76, 2.75, 1.85


CCC12C=C1OCS2 → C=S.CCC1=CC1=O (retro-[4+2] cycloaddition)

16
reactant, positions in Å
C -1.02 1.62 -0.15
C -1.11 0.52 0.89
C -0.16 -0.63 0.63
C 0.72 -1.30 1.69
C 1.29 -0.63 0.72
O 2.13 -0.61 -0.32
C 1.25 -0.76 -1.49
S -0.33 -1.52 -0.98
H -1.73 2.42 0.07
H -0.02 2.06 -0.18
H -1.25 1.23 -1.15
H -0.87 0.91 1.88
H -2.12 0.13 0.94
H 0.78 -2.09 2.41
H 1.76 -1.40 -2.20
H 1.08 0.24 -1.90

16
transition state, 51 kJ/mol above the reactant
C -1.03 1.58 -0.13
C -1.12 0.52 0.97
C -0.01 -0.48 0.92
C 0.81 -1.22 1.78
C 1.31 -0.77 0.62
O 2.10 -0.81 -0.38
C 1.14 -0.76 -1.66
S -0.39 -1.54 -1.33
H -1.84 2.29 -0.02
H -0.09 2.12 -0.07
H -1.11 1.10 -1.10
H -1.07 0.98 1.96
H -2.06 -0.01 0.92
H 0.91 -1.85 2.65
H 1.76 -1.28 -2.38
H 1.09 0.31 -1.87

16
product, -35 kJ/mol relative to the reactant
C -0.90 1.70 0.24
C -1.04 0.44 1.07
C 0.25 -0.28 1.19
C 1.10 -0.94 2.00
C 1.48 -0.77 0.64
O 2.26 -0.91 -0.27
C 0.54 -1.03 -2.46
S -0.98 -1.44 -2.10
H -1.85 2.22 0.17
H -0.17 2.39 0.68
H -0.57 1.45 -0.77
H -1.41 0.66 2.07
H -1.75 -0.24 0.59
H 1.27 -1.30 3.01
H 1.29 -1.77 -2.70
H 0.87 0.00 -2.47

Changing bonds at start, saddle and product (Å; atoms numbered as listed): C3–S8 1.85, 2.51, 3.69; O6–C7 1.47, 1.60, 2.78


COC1=C(C)NC(CC=N)S1 → CO/C([S-])=C(C)/[NH+]=C\CC=N (ring opening)

23
reactant, positions in Å
C -0.47 1.96 -2.81
O 0.12 1.94 -1.51
C -0.33 0.94 -0.72
C -0.62 1.08 0.58
C -0.62 2.35 1.36
N -0.92 -0.14 1.25
C -0.45 -1.26 0.45
C 0.98 -1.63 0.87
C 1.51 -2.83 0.14
N 1.84 -3.94 0.67
S -0.48 -0.73 -1.32
H -0.04 2.81 -3.32
H -1.56 2.08 -2.73
H -0.24 1.05 -3.35
H -0.47 3.20 0.70
H -1.57 2.48 1.88
H 0.16 2.34 2.12
H -1.92 -0.21 1.43
H -1.11 -2.11 0.56
H 0.97 -1.82 1.94
H 1.62 -0.76 0.68
H 1.61 -2.74 -0.94
H 1.71 -3.91 1.68

23
transition state, 95 kJ/mol above the reactant
C 0.07 2.05 -2.84
O -0.05 2.07 -1.42
C -0.30 0.89 -0.79
C -0.50 1.05 0.58
C -0.64 2.35 1.29
N -1.00 -0.08 1.24
C -0.61 -1.30 0.96
C 0.83 -1.70 0.83
C 0.97 -3.03 0.13
N 1.42 -4.10 0.65
S -0.45 -0.57 -1.63
H 0.37 3.06 -3.11
H -0.87 1.80 -3.31
H 0.83 1.33 -3.15
H -0.57 3.17 0.58
H -1.62 2.42 1.78
H 0.12 2.49 2.05
H -1.91 0.03 1.67
H -1.32 -2.08 1.23
H 1.22 -1.80 1.85
H 1.39 -0.93 0.30
H 0.66 -3.05 -0.91
H 1.69 -3.94 1.62

23
product, 85 kJ/mol relative to the reactant
C 0.57 2.23 -2.72
O 0.23 2.12 -1.34
C -0.14 0.90 -0.87
C -0.60 1.02 0.46
C -0.94 2.33 1.09
N -1.02 -0.07 1.18
C -0.60 -1.32 1.28
C 0.73 -1.83 0.85
C 0.60 -3.15 0.14
N 1.07 -4.27 0.53
S -0.14 -0.46 -1.83
H 0.84 3.27 -2.86
H -0.27 1.96 -3.35
H 1.41 1.58 -2.95
H -1.09 3.10 0.33
H -1.87 2.25 1.67
H -0.17 2.68 1.77
H -1.81 0.14 1.78
H -1.24 -1.96 1.86
H 1.32 -1.98 1.76
H 1.24 -1.11 0.21
H 0.03 -3.13 -0.79
H 1.58 -4.15 1.40

Changing bonds at start, saddle and product (Å; atoms numbered as listed): C7–S11 1.85, 2.70, 3.25